Calculated barriers (electronic energies, gas phase; relative to separate molecules; closed-shell steps only; machine-learned potential, ±2 kJ/mol)

C1C2=C1C(=[O:1])[NH:2]O2.O[C@@H]1N[C@@H]1F>>C1C2=C1C([OH:1])=[N:2]O2.O[C@@H]1N[C@@H]1F
broken N2–H3; formed O1–H3
barrier 51 kJ/mol

CC=[C:1]=C[O:2][CH2:3][NH2:4]>>C/C=[CH:1]/C=[O:2].[CH2:3]=[NH:4]
broken O2–C3, N4–H5; formed C1–H5
barrier 159 kJ/mol

C[CH:1]=C=[CH:2][O:3][CH2:4]N>>C[CH2:1]C#[CH:2].N[CH:4]=[O:3]
broken C2–O3, C4–H5; formed C1–H5
barrier 209 kJ/mol

CC=C=C[O:1][CH2:2][NH2:3]>>CC=C=C[OH:1].[CH2:2]=[NH:3]
broken O1–C2, N3–H4; formed O1–H4
barrier 229 kJ/mol

C[CH:1]=[C:2]=COC[NH2:3]>>C[CH:1]1[CH:2]=COC[NH:3]1
broken N3–H4; formed C1–N3, C2–H4
barrier 311 kJ/mol

C[C@]1(Cl)CC[C@:2]1([NH:1]C)[O:3]C>>CC1(Cl)CC/[C:2]1=[N:1]\C.C[OH:3]
broken N1–H4, C2–O3; formed O3–H4
barrier 250 kJ/mol